Calculated reactions (gas phase, no zero-point energy; machine-learned potential)

reaction, barrier (kcal/mol)
F[C@]1(P)N[C@H](Cl)[C@@H]1Br >> Cl.F[C@]1(P)N=C[C@@H]1Br  38 ± 1
F[C@]1(P)N[C@H](Cl)[C@@H]1Br >> F.P=C1N[C@H](Cl)[C@@H]1Br  45 ± 1
F[C@]1(P)N[C@H](Cl)[C@@H]1Br >> N[C@H](Cl)[C@H](Br)C(F)=P  51 ± 1
F[C@]1(P)N[C@H](Cl)[C@@H]1Br >> Cl/C=C\Br.N=C(F)P  63 ± 2
F[C@]1(P)N[C@H](Cl)[C@@H]1Br >> FC1=N[C@H](Cl)[C@@H]1Br.P  64 ± 1
C=C1OC(C)=C(Br)C1S >> CC1=C(Br)[C@H]2S[C@@]2(C)O1  41 ± 1
C=C1OC(C)=C(Br)C1S >> C=C1O[C@]2(C)S[C@H]1[C@@H]2Br  48 ± 1
C=C1OC(C)=C(Br)C1S >> C=C1O[C@H](C)[C@@]2(Br)S[C@@H]12  64 ± 2
C=C1OC(C)=C(Br)C1S >> C=C(S)/C=C(/Br)C(C)=O  69 ± 1
C=C1OC(C)=C(Br)C1S >> C=C1[C@H](S)[C@]1(Br)C(C)=O  71 ± 1
C=C1OC(C)=C(Br)C1S >> C=C1OC(C)(Br)C=C1S  71 ± 2
C=C1OC(C)=C(Br)C1S >> C=C1O[C@]2(C)[C@H](S)[C@]12Br  81 ± 1
C=C1OC(C)=C(Br)C1S >> C=C/C(S)=C(/Br)C(C)=O  84 ± 1
C=CC(=O)C(C)(N)Cl >> C=CC(=O)C(C)=N.Cl  26 ± 1
C=CC(=O)C(C)(N)Cl >> CC(=N)Cl.CC=C=O  65 ± 1
C=CC(=O)C(C)(N)Cl >> C=C(N)Cl.CC=C=O  72 ± 1
C=CC(=O)C(C)(N)Cl >> C=C=C(O)C(C)(N)Cl  77 ± 1